Computed activation energies (gas phase, no zero-point energy; relative to separate molecules; closed-shell steps only)

Reactions of CC(C)P(C)F
* C=PC(C)C.F, barrier 65 ± 1 kcal/mol  (loss of hydrogen fluoride)
* CP=C(C)C.F, barrier 67 ± 1 kcal/mol  (loss of hydrogen fluoride)
* CC1CP1C.F, barrier 75 ± 1 kcal/mol  (loss of hydrogen fluoride)
* C.C=CP(C)F, barrier 92 ± 2 kcal/mol  (loss of methane)

Reactions of CSC(C)OCCl
* C/C=[S+]/C.C=O.[Cl-], barrier 42 ± 1 kcal/mol
* C=COCCl.CS, barrier 65 ± 1 kcal/mol  (loss of methanethiol)
* CC(C)SOCCl, barrier 85 ± 1 kcal/mol

Reactions of CC([O-])(O)CCCO
* CC(=O)[O-].CCCO, barrier 41 ± 1 kcal/mol
* [CH2-]C(O)(O)CCCO, barrier 44 ± 1 kcal/mol  ([1,3] hydrogen shift)
* CC(O)(O)[CH-]CCO, barrier 48 ± 1 kcal/mol  ([1,3] hydrogen shift)
* C=O.CCC(C)([O-])O, barrier 49 ± 1 kcal/mol  (loss of formaldehyde)
* CC1(O)CCCO1.[OH-], barrier 75 ± 1 kcal/mol  (loss of hydroxide)

Reactions of CC(=N)NCCl.OC1=C2OC12
* C/C(N)=N/CCl.O=C1[C@@H]2O[C@H]12, barrier -3 ± 1 kcal/mol

Reactions of C=CO[C@H](C)[C@@H](C)C=S
* CC1=CS[C@H](C)O[C@@H]1C, barrier 38 ± 1 kcal/mol
* CC1=CSCCOC1C, barrier 40 ± 1 kcal/mol
* C/C=C(\C)C=S.CC=O, barrier 43 ± 1 kcal/mol  (loss of acetaldehyde)
* C=CC(C)C=S.CC=O, barrier 49 ± 1 kcal/mol  (loss of acetaldehyde)
* C/C=C\S.C=COC=C, barrier 49 ± 1 kcal/mol
* C=CC(C)C=S.C=CO, barrier 67 ± 1 kcal/mol

Reactions of CCC1(C)C=C(CN=N)CC1
* C=C1CCC(C)(CC)C1.N#N, barrier 13 ± 1 kcal/mol  (loss of nitrogen)
* CCC1(C)CC/C(=C\N=N)C1, barrier 85 ± 1 kcal/mol  ([1,3] hydrogen shift)
* C/C=C(C)/C=C(\CC)CN=N, barrier 114 ± 1 kcal/mol

Reactions of C=CN(C)[C@H](N)[C@H](C)S
* C/C=N\C.CC(S)C=N, barrier 48 ± 1 kcal/mol
* C/C=N/C.CC(S)C=N, barrier 56 ± 1 kcal/mol
* C=CC(N)N(C)C=C.S, barrier 76 ± 1 kcal/mol  (loss of hydrogen sulfide)
* C=CN(C)CN.CC=S, barrier 78 ± 1 kcal/mol
* C.C=CN(C)C(N)C=S, barrier 91 ± 2 kcal/mol  (loss of methane)

Reactions of CCC1=CN1N.C[SiH](N)Cl
* CC[C-]1C(N[SiH](C)Cl)[NH+]1N, barrier 36 ± 1 kcal/mol  (addition)

Reactions of CC1(O)C=CN1.O/C=C/P
* C[C@]1(O)C[C@H]([C@H](P)C=O)N1, barrier 18 ± 1 kcal/mol  (addition)
* C[C@]1(O)N=C[C@@H]1[C@@H](O)CP, barrier 37 ± 1 kcal/mol  (addition)
* C[C@]1(O)N[C@@H]2[C@@H](O)[C@@H](P)[C@@H]21, barrier 44 ± 2 kcal/mol  ([2+2] cycloaddition)

Reactions of CP(C)CC(C)([O-])O
* [CH2-]P(C)CC(C)(O)O, barrier 16 ± 1 kcal/mol  ([1,5] hydrogen shift)
* CC(=O)O.[CH2-]P(C)C, barrier 24 ± 1 kcal/mol  (dissociation)
* CP(C)[CH-]C(C)(O)O, barrier 40 ± 1 kcal/mol  ([1,3] hydrogen shift)
* C.CP(C)CC(=O)[O-], barrier 42 ± 1 kcal/mol  (loss of methane)
* [CH2-]C(O)(O)CP(C)C, barrier 49 ± 1 kcal/mol  ([1,3] hydrogen shift)

Reactions of C=C(N)[SiH2]C.NCN=C=O
* C[SiH2]C(=N)C/C(O)=N\CN, barrier 21 ± 1 kcal/mol  (addition)
* C[SiH2]C(C)(N)C(=O)/N=C\N, barrier 38 ± 1 kcal/mol  (addition)
* C[SiH2]C(N)CNCN=C=O, barrier 61 ± 1 kcal/mol  (addition)
* C[SiH2]C(=N)CO/C=N/CN, barrier 71 ± 1 kcal/mol  (addition)

Reactions of CBC(C)(C)C(C)=C=O
* CBOC1=C(C)C1(C)C, barrier 26 ± 1 kcal/mol
* CBC(C)(C)C1=C(O)C1, barrier 95 ± 1 kcal/mol